Dissociation, calculated (electronic energies, gas phase; products in contact; closed-shell steps only; machine-learned potential)

barrier, reaction energy in eV
- NC(N)OC#CCS → NC=[NH2+].[O-]C#CCS: 0.23 ± 0.03, 0.01 ± 0.02
- CC/C(OOF)=C(/C)N=C=S → CCC(=O)/C(C)=N/C#[S+].[O-]F: 0.28 ± 0.03, 0.19 ± 0.09
- CC([O-])(C#N)CC#N → CC(=O)CC#N.[C-]#N: 0.35 ± 0.03, -0.03 ± 0.02
- NC1(Br)SCCC1=S → [Br-].[NH2+]=C1SCCC1=S: 0.68 ± 0.02, 0.19 ± 0.03
- CCNC(N)(Cl)OC#N → CC/[NH+]=C(/N)OC#N.[Cl-]: 0.80 ± 0.03, 0.00 ± 0.03
- NSC1(O)CC1 → N[S-].[OH+]=C1CC1: 2.92 ± 0.09, 2.85 ± 0.09